Calculated barriers (electronic energies, gas phase; relative to separate molecules; machine-learned potential, ±0.02 eV)

Reactions of C#CC1CC1=C.Cn1[nH]cn[nH]o1
→ C=C1CC1C(=C)n1cnn(C)o[nH]1: Ea = 1.83 eV  (addition)
→ C#CC1CC1=C.Cn1nc[nH][nH]o1: Ea = 2.84 eV  (hydrogen shift, carried by another molecule)


Reactions of CC(=C=CO)C(C)F
→ C/C(=C/C=O)C(C)F: Ea = 2.13 eV  ([1,3] hydrogen shift)
→ C=CC(C)=C=CO.F: Ea = 2.55 eV  (loss of hydrogen fluoride)
→ C/C=C(\C)C#CO.F: Ea = 2.93 eV  (loss of hydrogen fluoride)
→ C#CC(=C)C(C)F.O: Ea = 3.14 eV  (loss of water)
→ C#C/C(C)=C(\C)F.O: Ea = 3.21 eV  (loss of water)
→ C#C/C(C)=C(/C)F.O: Ea = 3.39 eV  (loss of water)
→ C.CC(F)C#CC=O: Ea = 3.66 eV  (loss of methane)